Isomers by computed energy, kJ/mol (electronic energies, gas phase; best shapes found; from a machine-learned potential)

| isomer | energy |
|---|---|
| CC[Si@@H](O)[C@@](C)(F)C(C)C | 0 |
| CC[C@@](C)([SiH2]F)[C@H](C)CO | 10 ± 3 |
| CC[SiH2][C@@](C)(F)[C@H](C)CO | 188 ± 3 |

| isomer | energy |
|---|---|
| N=C(O)C1(N)CO1 | 0 |
| N=C1CONC1O | 127 ± 2 |
| N[C@@]12CON[C@@H]1O2 | 175 ± 2 |
| C=C([NH-])C(O)[NH+]=O | 291 ± 9 |

| isomer | energy |
|---|---|
| C/C=C/C(=S)/C(O)=C/N | 0 |
| C=C/C=C(\S)C(=O)CN | 26 ± 3 |
| C/C=C/C(=S)C(=O)CN | 32 ± 3 |
| CC/C=C1\SNCC1=O | 32 ± 3 |

| isomer | energy |
|---|---|
| O=CC1CC=CC1 | 0 |
| C/C=C\CC=C=O | 72 ± 1 |
| C=C[C@@H]1C[C@@H]1C=O | 88 ± 1 |

| isomer | energy |
|---|---|
| N[C@@H]1[C@H]2CC[C@@H]1OC2 | 0 |
| N=CC1CCCCO1 | 15 ± 2 |
| C=CCCC(O)C=N | 61 ± 2 |
| N=C/C=C/CCCO | 61 ± 2 |
| N[C@@H]1[C@@H]2CCO[C@H]1C2 | 73 ± 2 |
| C=CCCO/C=C\N | 115 ± 2 |

| isomer | energy |
|---|---|
| CSC1C=CCC1 | 0 |
| C/C=C\C=C\SC | 54 ± 2 |
| C=C(/C=C\C)SC | 59 ± 2 |
| C=CC/C=C/SC | 73 ± 2 |
| C=C[C@@H]1C[C@H]1SC | 101 ± 2 |
| C=C=CC(C)SC | 114 ± 2 |

| isomer | energy |
|---|---|
| FC(F)C1C=CCC1 | 0 |
| C=C/C=C\CC(F)F | 63 ± 2 |
| CC/C=C/C=C(F)F | 79 ± 2 |
| C=CC/C=C\C(F)F | 92 ± 2 |
| FC(F)/C=C\C1CC1 | 110 ± 2 |

| isomer | energy |
|---|---|
| C=C(F)C(=O)C(C)C | 0 |
| CC(C)=C=C(F)CO | 117 ± 2 |
| CC(C)C1=C(F)CO1 | 138 ± 2 |
| CC(C)C1=[O+][CH-]C1F | 334 ± 9 |

| isomer | energy |
|---|---|
| C#C/C=C/C/C=C\CCC#N | 0 |
| N#CC[C@@H]1C=C=C[C@@H]2C[C@@H]2C1 | 2 ± 3 |
| C#CC[C@@H]1C[C@@H]1/C=C\CC#N | 32 ± 3 |

| isomer | energy |
|---|---|
| O=[N+]([O-])/C=C/C1CC1 | 0 |
| C=CC1C=[N+]([O-])OC1 | 5 ± 2 |
| O=NO/C=C/C1CC1 | 15 ± 2 |
| [O-]/[N+](O)=C/C=C1CC1 | 83 ± 2 |
| [O-][N+]1=CC(C2CC2)O1 | 89 ± 2 |
| [O-][N+](O)=C=CC1CC1 | 171 ± 2 |